Lowest calculated barriers found (gas phase, no zero-point energy; products apart)

{"reactant": "CC/N=N/C(CN)=N/C", "reactions_kcal_mol": [{"product": "C=N/C(CN)=N/NCC", "barrier": 45.5, "reaction_energy": -3.7, "error": 0.7}, {"product": "C=N.CCNN=C=NC", "barrier": 47.7, "reaction_energy": 26.2, "error": 0.7}, {"product": "C/C=N\\N=C(\\CN)NC", "barrier": 53.9, "reaction_energy": -16.9, "error": 0.7, "type": "[1,5] hydrogen shift"}, {"product": "CC/N=N/C(=C\\N)NC", "barrier": 82.6, "reaction_energy": -6.6, "error": 0.6, "type": "[1,3] hydrogen shift"}]}

---

{"reactant": "C#C[C@H](OC)[C@H]1S[C@@H]1CO", "reactions_kcal_mol": [{"product": "C=C=C[C@H]1S[C@@H]1CO.C=O", "barrier": 49.1, "reaction_energy": 7.3, "error": 0.7, "type": "loss of formaldehyde"}, {"product": "C#CC(/C=C(\\S)CO)OC", "barrier": 62.4, "reaction_energy": 4.8, "error": 2.1}, {"product": "C#CC(OC)/C(S)=C/CO", "barrier": 63.7, "reaction_energy": 5.0, "error": 2.1}, {"product": "C#C/C(=C\\C(S)CO)OC", "barrier": 64.8, "reaction_energy": -0.6, "error": 0.7}, {"product": "C#C/C=C1/SC1CO.CO", "barrier": 77.7, "reaction_energy": 20.4, "error": 0.7, "type": "loss of methanol"}]}